Isomers, calculated energies in kcal/mol (gas phase, electronic energies; best shapes found; machine-learned potential, ±0.6 kcal/mol)

C[C@@H]1[C@H](Br)OC[C@@]1(C)Cl  0.0
C[C@@H](Cl)[C@@](C)(C=O)CBr  2.9
C[C@@H](Cl)[C@]1(C)CO[C@H]1Br  18.5